Computed reactions, easiest found (gas phase, no zero-point energy; reactants and products apart; closed-shell steps only)

Reactant: CC1(CF)BOC(O)=C1
Product: BO/C(O)=C\C(=C)CF
Reaction energy: +100 ± 3 kJ/mol
Barrier: 153 ± 3 kJ/mol

Reactant: CC1(CF)BOC(O)=C1
Product: BO/C(O)=C\C(C)=C/F
Reaction energy: +97 ± 3 kJ/mol
Barrier: 164 ± 3 kJ/mol

Reactant: CC1(CF)BOC(O)=C1
Product: CC(BO)(C=C=O)CF
Reaction energy: +9 ± 3 kJ/mol
Barrier: 228 ± 3 kJ/mol

Reactant: CC1(CF)BOC(O)=C1
Product: CC1(CF)BOC(=O)C1
Reaction energy: -93 ± 3 kJ/mol
Barrier: 247 ± 3 kJ/mol

Reactant: C=C(CO)C(C)C(=N)O
Product: C=C(CO)C(C)C(N)=O
Reaction energy: -53 ± 3 kJ/mol
Barrier: 157 ± 3 kJ/mol

Reactant: C=C(CO)C(C)C(=N)O
Product: C/C=C(\C)CO.N=C=O
Reaction energy: +12 ± 3 kJ/mol
Barrier: 184 ± 3 kJ/mol

Reactant: C=C(CO)C(C)C(=N)O
Product: C=C1CO[C@](N)(O)[C@@H]1C
Reaction energy: -24 ± 3 kJ/mol
Barrier: 192 ± 3 kJ/mol

Reactant: C=C(CO)C(C)C(=N)O
Product: C=C1COC(=N)C1C.O
Reaction energy: +19 ± 3 kJ/mol
Barrier: 238 ± 3 kJ/mol

Reactant: C=C(CO)C(C)C(=N)O
Product: C=C(CO)C(C)C#N.O
Reaction energy: +38 ± 3 kJ/mol
Barrier: 264 ± 3 kJ/mol

Reactant: C=C(CO)C(C)C(=N)O
Product: C[C@H]1/C(=C\O)C[C@]1(N)O
Reaction energy: +56 ± 3 kJ/mol
Barrier: 288 ± 3 kJ/mol

Reactant: C=C(CO)C(C)C(=N)O
Product: C=C(CO)/C(C)=C(\N)O
Reaction energy: +41 ± 3 kJ/mol
Barrier: 297 ± 3 kJ/mol

Reactant: C=C(CO)C(C)C(=N)O
Product: C[C@@H](C(=N)O)[C@H](C)C=O
Reaction energy: -49 ± 3 kJ/mol
Barrier: 302 ± 3 kJ/mol

Reactant: C=C(CO)C(C)C(=N)O
Product: C=C(CC)CO.N=C=O
Reaction energy: +19 ± 3 kJ/mol
Barrier: 356 ± 3 kJ/mol

Reactant: CCC1(OC)COCNS1
Product: CCC1(OC)COC[NH+]1[S-]
Reaction energy: +82 ± 3 kJ/mol
Barrier: 245 ± 3 kJ/mol

Reactant: CCC1(OC)COCNS1
Product: C=NSC(CC)(CO)OC
Reaction energy: +46 ± 3 kJ/mol
Barrier: 261 ± 3 kJ/mol

Reactant: CCC1(OC)COCNS1
Product: CC/C(=C/OCNS)OC
Reaction energy: +84 ± 3 kJ/mol
Barrier: 287 ± 9 kJ/mol

Reactant: CCC1(OC)COCNS1
Product: CCC1=COCNS1.CO
Reaction energy: +57 ± 3 kJ/mol
Barrier: 292 ± 3 kJ/mol

Reactant: FC(=S)OC#C/N=C1\CN1
Product: N=C1CC(OC(F)=S)=C=N1
Reaction energy: -51 ± 9 kJ/mol
Barrier: 160 ± 3 kJ/mol

Reactant: FC(=S)OC#C/N=C1\CN1
Product: FC(=S)OC=C=NC1=CN1
Reaction energy: +75 ± 3 kJ/mol
Barrier: 268 ± 3 kJ/mol

Reactant: FC(=S)OC#C/N=C1\CN1
Product: FC(=S)OC#CNC1=NC1
Reaction energy: +1 ± 3 kJ/mol
Barrier: 310 ± 3 kJ/mol

Reactant: CCSN(N)C(O)O
Product: CCSNN.O=CO
Reaction energy: +19 ± 2 kJ/mol
Barrier: 179 ± 2 kJ/mol

Reactant: CCSN(N)C(O)O
Product: CCSN(N)C=O.O
Reaction energy: -3 ± 2 kJ/mol
Barrier: 188 ± 2 kJ/mol

Reactant: C=C(C)NC(C)=C=C=C=O
Product: CC1=[NH+]C(C)=C(C#C[O-])C1
Reaction energy: -64 ± 3 kJ/mol
Barrier: 60 ± 3 kJ/mol

Reactant: C=C(C)NC(C)=C=C=C=O
Product: C=C(C)/N=C(\C)C#CC=O
Reaction energy: -27 ± 3 kJ/mol
Barrier: 191 ± 3 kJ/mol

Reactant: C=C(C)NC(C)=C=C=C=O
Product: C=C1CC(=O)C=C=C(C)N1
Reaction energy: -93 ± 3 kJ/mol
Barrier: 206 ± 3 kJ/mol

Reactant: CC(C)(S)C(O)CN
Product: C=C(C)C(O)CN.S
Reaction energy: +92 ± 2 kJ/mol
Barrier: 285 ± 2 kJ/mol

Reactant: CC(C)(S)C(O)CN
Product: CC(C)=C(O)CN.S
Reaction energy: +73 ± 2 kJ/mol
Barrier: 290 ± 2 kJ/mol

Reactant: CC(C)(S)C(O)CN
Product: CC(C)(S)[C-](O)C[NH3+]
Reaction energy: +288 ± 2 kJ/mol
Barrier: 318 ± 2 kJ/mol

Reactant: CC(C)(S)C(O)CN
Product: CC(C)S.NCC=O
Reaction energy: +74 ± 2 kJ/mol
Barrier: 379 ± 2 kJ/mol

Reactant: CC(C)(S)C(O)CN
Product: C.CC(=S)C(O)CN
Reaction energy: +73 ± 2 kJ/mol
Barrier: 385 ± 9 kJ/mol

Reactant: CC(C)(S)C(O)CN
Product: CC(C)(S)C=O.CN
Reaction energy: +71 ± 2 kJ/mol
Barrier: 390 ± 2 kJ/mol

Reactant: CC(C)(S)C(O)CN
Product: CC(C)=S.NCCO
Reaction energy: +93 ± 2 kJ/mol
Barrier: 433 ± 2 kJ/mol

Reactant: CC(C)(S)C(O)CN
Product: C=N.CC(C)(S)CO
Reaction energy: +111 ± 2 kJ/mol
Barrier: 457 ± 2 kJ/mol

Reactant: C=CSCC(O)(C#CO)CC
Product: C=CSCC(=C=C=O)CC.O
Reaction energy: -21 ± 3 kJ/mol
Barrier: 184 ± 3 kJ/mol

Reactant: C=CSCC(O)(C#CO)CC
Product: C#CO.C=CSCC(=O)CC
Reaction energy: +50 ± 3 kJ/mol
Barrier: 324 ± 3 kJ/mol

Reactant: C=CSCC(O)(C#CO)CC
Product: C#CO.C=CS/C=C(\O)CC
Reaction energy: +77 ± 3 kJ/mol
Barrier: 344 ± 3 kJ/mol

Reactant: C=CSCC(O)(C#CO)CC
Product: C=CSCC1(CC)O/C1=C/O
Reaction energy: -11 ± 3 kJ/mol
Barrier: 345 ± 3 kJ/mol

Reactant: C=CSCC(O)(C#CO)CC
Product: C=C[S+]1CC2(CC)OC(O)[C-]12
Reaction energy: +175 ± 3 kJ/mol
Barrier: 382 ± 4 kJ/mol

Reactant: C=CSCC(O)(C#CO)CC
Product: C[C@H]1CCSC[C@@]1(O)C#CO
Reaction energy: -89 ± 3 kJ/mol
Barrier: 404 ± 3 kJ/mol

Reactant: CC(=C=CC(Br)C=O)C#N
Product: C/C(C#N)=C1\C=CC(Br)O1
Reaction energy: -105 ± 3 kJ/mol
Barrier: 147 ± 3 kJ/mol

Reactant: CC(=C=CC(Br)C=O)C#N
Product: C#CC(C)(C#N)O/C=C/Br
Reaction energy: +120 ± 3 kJ/mol
Barrier: 222 ± 3 kJ/mol

Reactant: CC(=C=CC(Br)C=O)C#N
Product: C/C(C#N)=C\C=C(\Br)C=O
Reaction energy: -71 ± 3 kJ/mol
Barrier: 258 ± 3 kJ/mol

Reactant: CC(=C=CC(Br)C=O)C#N
Product: C/C(C#N)=C1/C=C(Br)CO1
Reaction energy: -104 ± 3 kJ/mol
Barrier: 271 ± 3 kJ/mol

Reactant: CC(=C=CC(Br)C=O)C#N
Product: CC(C#N)c1cc(Br)co1
Reaction energy: -123 ± 3 kJ/mol
Barrier: 318 ± 9 kJ/mol

Reactant: CC(=C=CC(Br)C=O)C#N
Product: C#CC(C)C#N.O=C=CBr
Reaction energy: +144 ± 3 kJ/mol
Barrier: 319 ± 3 kJ/mol

Reactant: CC(C)=C=C=O.CC1=C(NP)C1
Product: CC(C)=CC(=O)N(P)C1=C(C)C1
Reaction energy: -199 ± 4 kJ/mol
Barrier: 136 ± 9 kJ/mol

Reactant: CC(C)=C=C=O.CC1=C(NP)C1
Product: CC(C)=C(C=O)PNC1=C(C)C1
Reaction energy: -171 ± 4 kJ/mol
Barrier: 142 ± 4 kJ/mol

Reactant: CC(C)=C=C=O.CC1=C(NP)C1
Product: CC1=C(NPC(C)(C)C=C=O)C1
Reaction energy: -158 ± 4 kJ/mol
Barrier: 212 ± 4 kJ/mol

Reactant: C=C(CCC)OC(C)P
Product: CC=P.CCCC(C)=O
Reaction energy: +6 ± 3 kJ/mol
Barrier: 156 ± 3 kJ/mol

Reactant: C=C(CCC)OC(C)P
Product: C=CP.CCCC(C)=O
Reaction energy: +18 ± 3 kJ/mol
Barrier: 194 ± 3 kJ/mol

Reactant: C=C(CCC)OC(C)P
Product: CCC[C@]1(C)O[C@H](C)P1
Reaction energy: -22 ± 3 kJ/mol
Barrier: 197 ± 9 kJ/mol

Reactant: C=C(CCC)OC(C)P
Product: C=C(O)CCC.CC=P
Reaction energy: +54 ± 3 kJ/mol
Barrier: 223 ± 3 kJ/mol

Reactant: C=C(CCC)OC(C)P
Product: C=C=CCC.CC(O)P
Reaction energy: +135 ± 3 kJ/mol
Barrier: 353 ± 3 kJ/mol

Reactant: C=C([B-]#[O+])C(=O)O.[C-]#[O+]
Product: C=C([B-]#[O+])C(=O)O[C]O
Reaction energy: +187 ± 3 kJ/mol
Barrier: 206 ± 3 kJ/mol

Reactant: C=C([B-]#[O+])C(=O)O.[C-]#[O+]
Product: O=[B-]=C1CO[C]OC1=[OH+]
Reaction energy: +219 ± 3 kJ/mol
Barrier: 242 ± 3 kJ/mol